[R]C1=CC(=O)NC1=O with 1-methoxybutadiene ([4+2] cycloaddition): computed barriers for 5 substituents R (electronic energies, gas phase; relative to separate molecules; lowest routes found; from a machine-learned potential, ±1.1 kcal/mol)

R = allyl: C=C/C=C/OC.C=CCC1=CC(=O)NC1=O → C=CC[C@]12CC=C[C@H](OC)[C@H]1C(=O)NC2=O

barrier, kcal/mol
C=C/C=C/OC.O=CC1=CC(=O)NC1=O → CO[C@H]1C=CC[C@]2(C=O)C(=O)NC(=O)[C@H]12: 10
C=C/C=C\OC.COC(=O)C1=CC(=O)NC1=O → COC(=O)[C@]12CC=C[C@H](OC)[C@H]1C(=O)NC2=O: 12
C=C/C=C/OC.C=CCC1=CC(=O)NC1=O → C=CC[C@]12CC=C[C@H](OC)[C@H]1C(=O)NC2=O: 16
C=C/C=C/OC.O=C1C=C(Cl)C(=O)N1 → CO[C@H]1C=CC[C@]2(Cl)C(=O)NC(=O)[C@H]12: 17
C=C/C=C\OC.O=C1C=C(OC(F)(F)F)C(=O)N1 → CO[C@H]1C=CC[C@]2(OC(F)(F)F)C(=O)NC(=O)[C@H]12: 18